Calculated reactions, lowest barriers found (electronic energies, gas phase; reactants and products apart; closed-shell steps only)

reaction, barrier, reaction energy (kcal/mol)
COCc1cccc(C2CO2)c1>>COCc1cccc(CC=O)c1  53.6 ± 2.1  -20.7 ± 0.5
COCc1cccc(C2CO2)c1>>C=C1C=CC=C(C2CO2)C1.C=O  63.5 ± 0.5  39.3 ± 0.5
COCc1cccc(C2CO2)c1>>COCc1cccc(C(C)=O)c1  64.8 ± 2.1  -29.8 ± 0.5
C=P.c1ccc(C2CC2)cc1>>C1=C[C@H]2PC[C@@H]1C=C2C1CC1  17.9 ± 0.8  -8.0 ± 0.8
C=P.c1ccc(C2CC2)cc1>>C1=C[C@@]2(C3CC3)C=C[C@@H]1CP2  19.2 ± 0.8  -5.0 ± 0.8
C=P.c1ccc(C2CC2)cc1>>CPC1C=CC=CC1=C1CC1  35.5 ± 0.8  9.5 ± 0.8
C=P.c1ccc(C2CC2)cc1>>C=P[C@H]1C=CC=C[C@@H]1C1CC1  51.4 ± 0.9  8.2 ± 0.8
C=P.c1ccc(C2CC2)cc1>>CPC1(c2ccccc2)CC1  62.7 ± 0.8  -31.7 ± 0.8
O=[N+]([O-])Oc1ccc(Cl)cc1>>O=NOC1C=C(Cl)C=CC1=O  32.3 ± 2.1  -6.5 ± 0.8
COC(=O)c1ccc(B(O)O)cc1>>C=O.O[B-](O)=c1ccc(=C=[OH+])cc1  105.4 ± 0.9  87.9 ± 0.9
B[C@H]1N[C@@]1(C)N>>[BH2-]=CNC(C)=[NH2+]  11.7 ± 0.4  -10.8 ± 0.4
B[C@H]1N[C@@]1(C)N>>BN/C=C(/C)N  12.8 ± 0.5  -47.5 ± 0.4
C=COC.Cc1ccccc1>>CO[C@H]1C[C@H]2C=C[C@@H]1C=C2C  41.1 ± 0.5  3.4 ± 0.5
C=COC.Cc1ccccc1>>CO[C@H]1C[C@@]2(C)C=C[C@@H]1C=C2  41.3 ± 0.5  4.6 ± 0.5
C=COC.Cc1ccccc1>>CO[C@H]1C[C@H]2C=C[C@@H]1C(C)=C2  41.3 ± 0.5  3.6 ± 0.5
C=COC.Cc1ccccc1>>C=C(OC)C1C=CCC=C1C  65.5 ± 0.5  8.0 ± 0.5